[1,3] shift of a group, calculated barrier (gas phase, no zero-point energy; closed-shell steps only)

(barrier; eV)
O=C(F)P1CC1O | OC1CP=C(F)O1 | 1.27 ± 0.02
CCC(=C=O)CBr | C=C(CC)C(=O)Br | 1.29 ± 0.02
CCCC1(C)CC=CN1O | CCC[C@]1(C)C[C@H](O)C=N1 | 1.97 ± 0.03
CCC1COC(F)=C1N | CC[C@H]1C[C@@]1(N)C(=O)F | 1.88 ± 0.09
CC(C)S/C(=C\Cl)CO | CC(C)C(Cl)C(=S)CO | 3.07 ± 0.09